Isomers, calculated energies in kJ/mol (gas phase, no zero-point energy; best shapes found)

C=C/C(=N/C)ON=C < C=CC1(N=C)CNO1 < C=CC(CN[O-])=[N+]=C
0, 65 ± 2, 119 ± 9

---

O=CN[C@@H]1C[C@H]1CCl < N[C@@H]1C[C@@]1(C=O)CCl < O[C@@H]1N[C@@H]2C[C@]12CCl
0, 41 ± 2, 125 ± 2

---

CN1N=C(C#N)CC1N < C/C(C#N)=N\N(C)C=N < CN/N=C(/C#N)CC=N < C/N=N/C(C#N)CC=N < C/N=N/[C@@]1(C#N)C[C@@H]1N < C=C(C#N)[N-]N(C)C=[NH2+] < CN1N[C@@]2(C#N)C[C@@H]1N2
0, 58 ± 3, 60 ± 3, 85 ± 3, 116 ± 3, 125 ± 3, 168 ± 3

---

CC/C(C)=C(Cl)\C(F)=N\C < C/N=C(\F)[C@@]1(Cl)[C@H](C)[C@@H]1C < C/N=C(\F)[C@]1(Cl)[C@H](C)[C@@H]1C < CN/C(F)=C(/Cl)C1(C)CC1 < CCC1(C)C(Cl)=C(F)N1C
0, 32 ± 3, 38 ± 3, 70 ± 3, 90 ± 3

---

CC(=O)C1=NC(C)CC(=O)O1 < C=C(O)C1=NC(C)CC(=O)O1 < CC(=O)C(=O)N1C(=O)CC1C < CC(=O)C(=O)NC(C)C=C=O < C=CCC(=O)OC(=N)C(C)=O ≈ CC(=O)C(=O)/N=C(/C)CC=O
0, 14 ± 3, 20 ± 3, 46 ± 3, 77 ± 3, 77 ± 3

---

CC1(O)C=CCN1 < CC(=O)/C=C\CN < C[C@@]12NCC[C@@H]1O2 < C=C(O)/C=C\CN < C=CC(C)(O)N=C
0, 19 ± 2, 39 ± 2, 47 ± 2, 70 ± 2

---

C/C=C(N)/C=C/C < C[C@@H]1CC(=N)[C@H]1C < C[C@@H]1C=C(N)[C@H]1C < CCC(C)C=C=N
0, 14 ± 2, 37 ± 2, 43 ± 2

---

O=C1CC[C@@H](F)[C@H]1O < O=C1C[C@@H](F)C[C@H]1O < C=CCC(O)C(=O)F < OC1=C[C@@H](F)C[C@H]1O < OC1=C(O)CC(F)C1 < C=C(O)C(O)/C=C/F
0, 1 ± 2, 21 ± 2, 32 ± 2, 34 ± 2, 124 ± 2

---

CCC(=N)/C=C(/C)N ≈ CC/C(N)=C/C(C)=N < CCC(=N)CC(C)=N
0, 0, 31 ± 2

---

CC(=O)C#CCBr < O=CCC#CCBr < OCC=C=C=CBr < BrCC#CC1CO1 < BrCC1=C=CCO1
0, 20 ± 2, 99 ± 2, 118 ± 2, 164 ± 2